Easiest reactions found, calculated (electronic energies, gas phase; reactants and products apart; closed-shell steps only)

CCC/C(CN=O)=C(\C)N

| product | barrier (kcal/mol) | reaction energy (kcal/mol) | kind |
|---|---|---|---|
| C=C.C=C(CN=O)C(C)N | 66.5 ± 0.7 | 35.2 ± 0.7 | loss of ethylene |
| CCCC(CN=O)C(C)=N | 78.3 ± 0.8 | 0.2 ± 0.7 |  |
| C.CCCC(=C=N)CN=O | 106.9 ± 2.1 | 29.4 ± 0.7 | loss of methane |

* * *

CCON[C@@]1(C=N)O[C@]1(C)N

| product | barrier (kcal/mol) | reaction energy (kcal/mol) | kind |
|---|---|---|---|
| CCONC(N)(C=N)C(C)=O | 33.3 ± 0.8 | -15.7 ± 0.8 |  |
| CCO/N=C(\C=N)C(C)(N)O | 35.2 ± 0.8 | -19.4 ± 0.8 |  |
| CCOC(C)(N)OC(=N)C=N | 45.3 ± 0.8 | -53.6 ± 0.8 |  |
| CCONC(O)(C=N)C(C)=N | 58.3 ± 0.8 | -12.6 ± 0.8 |  |

* * *

C/C(=C\O)OC1(C)C=C1

| product | barrier (kcal/mol) | reaction energy (kcal/mol) | kind |
|---|---|---|---|
| CC(=O)[C@@H](O)[C@H]1C=C1C | 23.4 ± 0.4 | -25.5 ± 0.4 | [3,3] sigmatropic shift |
| C=C1C=C1.CC(=O)CO | 47.9 ± 0.5 | 9.3 ± 0.4 |  |
| CC1=C[C@@H]2[C@@H](O)[C@]2(C)O1 | 54.6 ± 2.0 | -44.7 ± 0.4 |  |

* * *

CCNC(F)=S.FCC#CNS

| product | barrier (kcal/mol) | reaction energy (kcal/mol) | kind |
|---|---|---|---|
| CCNC(F)(S)C(=C=NS)CF | 28.5 ± 0.9 | -18.8 ± 0.8 | addition |
| CC[NH2+]C(F)([S-])N(S)C#CCF | 43.0 ± 0.9 | 12.3 ± 0.8 | addition |